Computed reactions and their energies (gas phase, electronic energies; products apart, ions in contact; closed-shell steps only; machine-learned potential)

C=[NH+]C(C)(C)C
  CC[NH+]=C(C)C   ΔE -12.9 ± 0.4 kcal/mol  ([1,3] shift of a group)
  C.C=[N+]=C(C)C   ΔE 23.3 ± 0.4 kcal/mol  (loss of methane)
  C[NH+]1CC1(C)C   ΔE 8.3 ± 0.4 kcal/mol
  [CH]N[C+](C)CC.[H][H]   ΔE 100.5 ± 2.0 kcal/mol  (loss of hydrogen)

N[C@@H]1CC=NC[C@H]1N
  N.NC1C=CC=NC1   ΔE 15.1 ± 0.6 kcal/mol  (loss of ammonia)
  C=NCCC(N)C=N   ΔE 20.6 ± 0.6 kcal/mol
  N[C@@H]1C[C@@H]2NC[C@H]1N2   ΔE 2.8 ± 0.6 kcal/mol
  C=NCC(N)C(=C)N   ΔE 17.6 ± 0.6 kcal/mol

CC1=C[C@@]2(C)C[C@H](C)P12
  CC1=CC(C)=PC(C)C1   ΔE -18.7 ± 0.6 kcal/mol  (ring opening)
  C=CC.CC1=CC(C)=P1   ΔE 50.0 ± 0.6 kcal/mol  (retro-[2+2] cycloaddition)
  C=C(C)P1C(C)=CC1C   ΔE 2.4 ± 0.6 kcal/mol

C=C(/N=C\S)C(O)Br
  C/C(=N\C=S)C(O)Br   ΔE -5.1 ± 0.6 kcal/mol  ([1,5] hydrogen shift)

CC(C)C1(F)CCCC=CN1
  CC(C)C1=NC=CCCC1.F   ΔE 14.5 ± 0.8 kcal/mol  (loss of hydrogen fluoride)
  CCC.FC1=NC=CCCC1   ΔE 19.4 ± 0.8 kcal/mol
  CCC/C=C\N=C(\F)C(C)C   ΔE 12.6 ± 0.8 kcal/mol
  CCC.FC1=CCCC=CN1   ΔE 25.8 ± 0.8 kcal/mol

C#CC(Cl)CO
  C=C=CCl.C=O   ΔE 21.0 ± 0.4 kcal/mol  (loss of formaldehyde)
  C#C/C=C/O.Cl   ΔE 10.6 ± 0.4 kcal/mol  (loss of hydrogen chloride)
  C#C/C=C\O.Cl   ΔE 7.2 ± 0.4 kcal/mol  (loss of hydrogen chloride)
  OCC=C=CCl   ΔE 1.3 ± 0.4 kcal/mol  ([1,3] shift of a group)
  C#CC(O)CCl   ΔE -0.4 ± 0.4 kcal/mol
  C#CC(=C)Cl.O   ΔE 11.5 ± 0.4 kcal/mol  (loss of water)
  OCC1C=C1Cl   ΔE 20.8 ± 0.4 kcal/mol
  C=C1OCC1Cl   ΔE -7.3 ± 0.4 kcal/mol
  ClC1C=COC1   ΔE -26.8 ± 0.4 kcal/mol
  C#CCCl.C=O   ΔE 21.9 ± 0.4 kcal/mol  (loss of formaldehyde)

C/C=N/C(P)/C(Cl)=C(/C)O
  CC(=O)[C@]1(Cl)[C@H](C)N[C@@H]1P   ΔE 2.9 ± 0.7 kcal/mol
  CC1=C(Cl)[C@@H](P)N[C@@H](C)O1   ΔE -6.4 ± 0.7 kcal/mol
  CCN1[C@@H](P)[C@]1(Cl)C(C)=O   ΔE 12.0 ± 0.7 kcal/mol
  C=C(O)[C@@]1(Cl)[C@@H](P)N1CC   ΔE 22.9 ± 0.7 kcal/mol

CC1(C)C(N)=C1BOC#N
  CC1(C)C(N)=C1BN=C=O   ΔE -13.2 ± 0.7 kcal/mol  ([1,3] shift of a group)
  CC1(C)C2=C1NC(=N)OB2   ΔE 0.7 ± 0.7 kcal/mol
  CC1(C)C(=N)C1BOC#N   ΔE 3.1 ± 0.7 kcal/mol
  C=C(C)C([BH2-]OC#N)=C=[NH2+]   ΔE 20.3 ± 0.7 kcal/mol
  CC(C)C(BOC#N)=C=N   ΔE -14.1 ± 0.7 kcal/mol

CC(=C=CN)N=O
  CC1=NO/C1=C\N   ΔE -19.4 ± 0.5 kcal/mol  (ring closure (ring of 4))
  CC(=C=C[NH-])[NH+]=O   ΔE 30.3 ± 2.1 kcal/mol  ([1,5] hydrogen shift)
  C/C(=C/C=N)N=O   ΔE -17.8 ± 0.5 kcal/mol  ([1,3] hydrogen shift)
  C/C(C#CN)=[NH+]\[O-]   ΔE -5.4 ± 0.5 kcal/mol  ([1,4] hydrogen shift)
  C/C(=C\C=N)N=O   ΔE -17.6 ± 0.5 kcal/mol  ([1,3] hydrogen shift)

SCCO[C@@]12C=N[SiH2][C@@H]1C2
  SCCOC1=CN=[SiH]CC1   ΔE 10.7 ± 0.7 kcal/mol
  SCCO[C@@]12C=[NH+][SiH-][C@@H]1C2   ΔE 28.0 ± 0.7 kcal/mol  ([1,2] hydrogen shift)
  C=CS.O[C@@]12C=N[SiH2][C@@H]1C2   ΔE 16.0 ± 0.7 kcal/mol
  SCCOC1=CN[SiH2]C=C1   ΔE -17.2 ± 0.7 kcal/mol
  C=S.CO[C@@]12C=N[SiH2][C@@H]1C2   ΔE 30.3 ± 0.7 kcal/mol
  SCCOC1=CC[SiH2]N=C1   ΔE -12.7 ± 0.7 kcal/mol
  CC1(OCCS)C=N[SiH]=C1   ΔE 18.4 ± 0.7 kcal/mol

C[C@@H](F)C1=C[C@@H](N=O)O1
  CC(F)C(=O)/C=C\N=O   ΔE -24.4 ± 0.6 kcal/mol  (ring opening)
  C[C@@H](F)[C@]1(N=O)C=CO1   ΔE 1.2 ± 0.6 kcal/mol  ([1,3] shift of a group)
  C/C(F)=C1/O[C@H]2[C@@H]1N2O   ΔE 10.4 ± 0.6 kcal/mol
  CC(F)C1=C/C(=N\O)O1   ΔE -16.2 ± 0.6 kcal/mol  ([1,3] hydrogen shift)
  C=CC1=CC(N=O)O1.F   ΔE 10.4 ± 0.6 kcal/mol  (loss of hydrogen fluoride)

C/C=C(\O)O/C(=C/C)CN
  CC=C=O.CCC(=O)CN   ΔE 2.2 ± 0.7 kcal/mol
  CC=C=CN.CCC(=O)O   ΔE 1.9 ± 0.7 kcal/mol